Isomers, calculated energies in kJ/mol (gas phase, electronic energies; best shapes found; ±3 kJ/mol)

N[C@@]1(F)[C@H](Cl)CO[C@@H]1S < N[C@](F)(C=O)[C@H](Cl)CS < N[C@](F)(C=S)[C@H](Cl)CO
0, 9, 46

CC[C@@H]1CN[C@](F)(CC)O1 < CC[C@@]1(F)CC[C@@H](CN)O1 < CC[C@@H]1O[C@](F)(CC)[C@@H]1N < C/C=C(/F)OC(CC)CN
0, 7, 78, 112